Loss of ammonia, calculated (gas phase, no zero-point energy; products apart; closed-shell steps only; machine-learned potential, ±3 kJ/mol)

(barrier, reaction energy; kJ/mol)
C[C@@H]1[C@@H](N)NCC(=O)N1C | CC1C=NCC(=O)N1C.N | 240 | 49
CC(N)(O)C(=N)OCP | CC(=O)C(=N)OCP.N | 170 | 42
C/C(C=S)=C(\C)C(N)N | C/C(C=N)=C(\C)C=S.N | 241 | 51
CON(C)C(C)(N)O | CON(C)C(C)=O.N | 182 | -1
COC(N)(N)CCO | CO/C(N)=C/CO.N | 297 | 84
C=CC[C@@H](F)[C@@](C)(N)O | C=CCC(F)C(C)=O.N | 172 | 41